Calculated reactions, lowest barriers found (gas phase, electronic energies; relative to separate molecules; closed-shell steps only)

reaction, barrier, reaction energy (kJ/mol)
ClCC1=NOC1.N#C[C@@H]1O[C@H]1Br>>N=C([C@@H]1O[C@H]1Br)N1OC=C1CCl  161 ± 4  -17 ± 4
ClCC1=NOC1.N#C[C@@H]1O[C@H]1Br>>ClC[C@@]1(N=C=C2O[C@H]2Br)CON1  199 ± 4  123 ± 4
C#CC(Cl)=C=O.N=C(S)C(N)Cl>>C#C/C(Cl)=C([O-])\[NH+]=C(\S)C(N)Cl  1 ± 4  -42 ± 4
CCC/C(Cl)=C\C(C)=O>>CC[C@@H]1[C@H](Cl)[C@H]1C(C)=O  292 ± 9  28 ± 3